Loss of acetaldehyde, calculated barrier and reaction energy (gas phase, electronic energies; products apart; closed-shell steps only; machine-learned potential, ±0.6 kcal/mol)

barrier, reaction energy in kcal/mol
CCC(CC)OC(C)N>>CC=O.CCC(N)CC  73.2  +12.0
C=C(C)[C@@H](C=N)C[C@H](C)O>>C=C(C)C(C)C=N.CC=O  91.5  +12.8
C=C(CCl)B(C)OC(C)O>>C=C(CCl)B(C)O.CC=O  47.8  +9.6
C[C@H](CC=C=C=O)O[C@@H](C)O>>CC(O)CC=C=C=O.CC=O  46.8  +14.6
C=C=C(N[C@@H](C)O)[C@@H](C)ON>>C=CC(=N)C(C)ON.CC=O  26.7  -0.4
C=C=CCSC(C)O>>C=C=CCS.CC=O  50.0  +13.8
C#CC(OC)(ON)OCC>>C=C=C(OC)ON.CC=O  48.8  +12.4
C[BH2-][NH2+]C(C)=O>>CBN.CC=O  22.8  -12.1
C[C@@H](O)[C@H](CCO)N=O>>CC=O.OCC/C=N/O  28.6  -2.5
CC(=O)C(C)(O)CS>>CC(=O)CS.CC=O  64.8  +19.7